Isomers, calculated energies in kcal/mol (electronic energies, gas phase; best shapes found; ±0.7 kcal/mol)

| isomer | energy |
|---|---|
| C[C@H]1SC(C)(C)CC[C@@H]1O | 0.0 |
| CC1(C)CCC(C)(CO)S1 | 0.4 |
| CCC(C)(C)S/C(C)=C/O | 19.6 |

| isomer | energy |
|---|---|
| C/C=C1/S[C@H](C)[C@@H]1O | 0.0 |
| C=C/C(O)=C(\S)CC | 0.5 |
| C=CC(O)C(=S)CC | 3.5 |
| CCC(=S)C1(O)CC1 | 5.8 |

| isomer | energy |
|---|---|
| C=CC(=N)C(=C=C=C=O)C=O | 0.0 |
| O=C=C=C=C(C=O)C1=CCN1 | 17.5 |
| O=CC1=C2NCC2C(=O)C#C1 | 18.2 |

| isomer | energy |
|---|---|
| CC1C(C=O)=C1SC#N | 0.0 |
| CC1C2=C1[S+]=NC([O-])=C2 | 9.0 |
| CC1C(=S)/C1=C\OC#N | 16.6 |
| CC1[C]SN=C2OC=C21 | 30.9 |

| isomer | energy |
|---|---|
| C/C=C1\CNC(=S)C1CBr | 0.0 |
| C=C1[C@H](CBr)C(=N)S[C@@H]1C | 5.8 |
| C/C=C1\CNC(S)=C1CBr | 12.6 |
| C/C=C1\C[NH2+]C([S-])=C1CBr | 24.0 |
| CC[C@]12CN1C(=S)[C@H]2CBr | 43.5 |
| C=C[C@]12CN[C@@]1(S)[C@H]2CBr | 51.9 |
| C=C[C@]12C[NH2+][C@@]1([S-])[C@H]2CBr | 68.2 |

| isomer | energy |
|---|---|
| CC1=NCOC1C | 0.0 |
| CC1=CCOCN1 | 7.6 |
| C[C@]12C[C@H]1OCN2 | 24.8 |
| C=C1CC1OCN | 47.0 |
| CC1(NCO)C=C1 | 54.8 |